Lowest calculated barriers found (gas phase, no zero-point energy; reactants and products apart; ±0.8 kcal/mol)

Reactions of C=NCC(F)F.Nc1ccccc1

| product | reaction energy (kcal/mol) | barrier (kcal/mol) |
|---|---|---|
| N=C1C=CC=CC1CNCC(F)F | 6.2 | 31.7 |
| N[C@@]12C=C[C@@H](C=C1)CN2CC(F)F | 14.7 | 36.0 |
| NC1=CC(C/N=C/C(F)F)CC=C1 | 9.5 | 54.1 |

---

Reactions of C=NCP(C)C.Nc1ccccc1

| product | reaction energy (kcal/mol) | barrier (kcal/mol) |
|---|---|---|
| CP(C)CNCC1C=CC=CC1=N | 7.0 | 33.1 |

---

Reactions of C/N=C/[SiH3].Nc1ccccc1

| product | reaction energy (kcal/mol) | barrier (kcal/mol) |
|---|---|---|
| CN1[C@H]([SiH3])[C@@H]2C=C[C@@]1(N)C=C2 | 15.2 | 34.9 |
| C/N=C/[SiH2]C1C=CCC=C1N | 0.1 | 46.4 |
| C=N[C@H]([SiH3])[C@H]1C=CC=C(N)C1 | 7.8 | 47.2 |
| C=N[C@H]([SiH3])[C@@]1(N)C=CC=CC1 | 13.5 | 47.6 |
| C=N[C@H]([SiH3])[C@H]1C=CC=C[C@@H]1N | 14.9 | 50.2 |
| C/N=C/[SiH2]N.c1ccccc1 | -24.3 | 53.1 |
| C=N[C@H]([SiH3])[C@@H]1C=CC=C[C@H]1N | 15.0 | 54.2 |
| C/N=C(/[SiH3])C1(N)C=CCC=C1 | 15.4 | 60.3 |
| C/N=C(/[SiH3])C1C=CCC=C1N | 9.7 | 63.8 |

---

Reactions of C=NC[SiH3].Nc1ccccc1

| product | reaction energy (kcal/mol) | barrier (kcal/mol) |
|---|---|---|
| N=C1C=CC=CC1CNC[SiH3] | 6.7 | 29.3 |
| NC1=CC=CC(C/N=C/[SiH3])C1 | 7.1 | 46.2 |

---

Reactions of C/N=C/C(=O)OC.Nc1ccccc1

| product | reaction energy (kcal/mol) | barrier (kcal/mol) |
|---|---|---|
| COC(=O)[C@H]1N(C)[C@@H]2C=C[C@@]1(N)C=C2 | 15.8 | 34.4 |
| COC(=O)[C@H]1[C@@H]2C=C[C@@H](C=C2N)N1C | 10.5 | 35.9 |
| C/N=C/C(=O)Nc1ccccc1.CO | -3.9 | 43.4 |
| C=N[C@H](C(=O)OC)[C@@]1(N)C=CC=CC1 | 15.0 | 45.5 |

---

Reactions of B.C/N=C\Cc1ccccc1

| product | reaction energy (kcal/mol) | barrier (kcal/mol) |
|---|---|---|
| BC1C=C(C/C=N\C)C=CC1 | -1.4 | 11.7 |
| B[C@@H]1C=C[C@@H](C/C=N\C)C=C1 | 2.4 | 36.4 |
| BC1C=CCC(C/C=N\C)=C1 | 0.6 | 37.8 |